Hydrogen shift, calculated (electronic energies, gas phase; closed-shell steps only; from a machine-learned potential, ±3 kJ/mol)

(reaction energy; kJ/mol)
CP(C)CC(=[OH+])c1ccc(Cl)cc1 → [CH2+]P(C)C/C(O)=C1\C=CC(Cl)=CC1: 191
CCOC1=C(CCl)OCC1 → CCOC1=C(CCl)[OH+]C[CH-]1: 288
C[C@@H]1C[C@@H](Cl)CB(CCl)O1 → CC1=[O+][BH-](CCl)CC(Cl)C1: 137
[OH+]=C(C[SiH3])Cc1ccccc1 → O=C(C[SiH3])CC1=CCC=C[CH+]1: 107
C/C=C/C1=CCC(F)O1 → C/C=C/[C-]1C=CC(F)[OH+]1: 320
CC1=NC(F)ON1 → CC1=N[C-](F)O[NH2+]1: 314